Isomers by computed energy, kcal/mol (gas phase, no zero-point energy; best shapes found; from a machine-learned potential)

CC(Cl)(CCP)[PH](=N)N  0.0
CC(Cl)(CCP)PNN  31.0 ± 0.6
CC(Cl)(CCP)[P-]N[NH3+]  67.7 ± 0.7

---

CC1=CC(=S)SC1  0.0
C=C1CC=C(S)S1  17.9 ± 0.5
C[C@]12C[C@H]1C(=S)S2  32.1 ± 0.5
CC(=S)CC=C=S  34.7 ± 0.5

---

C[C@H](Cl)O[C@@H](N)C=O  0.0
C[C@]1(Cl)O[C@@H](N)[C@H]1O  2.7 ± 0.6
C[C@H](Cl)O[C@H]1N[C@@H]1O  20.9 ± 0.6

---

CC(=O)CC1CCC(=O)O1  0.0
C=C1CCC(CC(=O)O)O1  8.8 ± 0.4
CC(=O)C/C=C/CC(=O)O  9.3 ± 0.4
C=C(O)C/C=C/CC(=O)O  20.6 ± 0.4

---

C/N=C(\C)C(S)CN  0.0
CN/C(C)=C(/S)CN  4.6 ± 0.6
C/[NH+]=C(\C)C([S-])CN  9.6 ± 0.6

---

CC(=O)CN  0.0
CC(O)C=N  7.6 ± 0.4
C=C(O)CN  9.9 ± 0.3
C/C(O)=C\N  11.6 ± 0.3
CC1(N)CO1  19.6 ± 0.3
CC1(O)CN1  21.5 ± 0.3

---

N#CC/C=C/c1cccs1  0.0
N#C/C=C/Cc1cccs1  2.3 ± 0.7
N#C[C@H]1C[C@H]1c1cccs1  9.3 ± 0.7
N#C/C=C/C=C1\C=CCS1  11.2 ± 0.7
N=C=C=CCc1cccs1  41.7 ± 0.7
C1=C[C@H]2C[C@]23SC=C[C@@H]3N=1  68.5 ± 0.7

---

CC(O)OC(C)(C)F  0.0
CO[C@](C)(F)[C@@H](C)O  9.7 ± 0.6
CC(O)C(C)(C)OF  80.7 ± 0.6

---

C=C[C@](C)(C(=C)N)[C@@H](C)N  0.0
C[C@@H](N)[C@]1(C)[C@H]2CC[C@]21N  13.4 ± 0.7
C=C[C@]1(C)[C-]([NH3+])CC[C@H]1N  51.0 ± 0.7

---

CN(C)C1=CCCC1=N  0.0
CN(C)/C=C/CCC#N  3.5 ± 0.6
CN(C)[C@H]1CC[C@H]1C#N  10.9 ± 0.6
CN(C)[C@H]1C[C@@H]1CC#N  13.1 ± 0.6
C=C=NC(C=C)N(C)C  38.9 ± 0.6
CN(C)/C=C/C1CC1=N  41.8 ± 0.6